Computed reactions, easiest found (gas phase, no zero-point energy; reactants and products apart; closed-shell steps only; machine-learned potential, ±0.7 kcal/mol)

Reactions of CCOC1=C([S-])C=[N+]1CS
  C=[N+]1C(OCC)=C([S-])C1S   ΔE -22 kcal/mol, activation energy 24 kcal/mol  ([1,3] shift of a group)
  CCO/C(C=C=S)=N\CS   ΔE -37 kcal/mol, activation energy 31 kcal/mol
  CCOC(=C=S)/C=N/CS   ΔE -24 kcal/mol, activation energy 39 kcal/mol
  CCOC1=C([S-])C2SC[NH+]12   ΔE 0 kcal/mol, activation energy 39 kcal/mol
  CC/[O+]=C1\C([S-])=C[NH+]1C[S-]   ΔE +33 kcal/mol, activation energy 39 kcal/mol  ([1,3] hydrogen shift)
  C=C.OC1=C([S-])C=[N+]1CS   ΔE +19 kcal/mol, activation energy 44 kcal/mol  (loss of ethylene)
  CCOC12C(S)=C1N2CS   ΔE +23 kcal/mol, activation energy 66 kcal/mol

---

Reactions of Cl.c1ccc(-c2ccncc2)nc1
  ClC1C=C(c2ccccn2)C=CN1   ΔE +6 kcal/mol, activation energy 9 kcal/mol  (addition)
  ClC1C=C(c2ccncc2)N=CC1   ΔE +14 kcal/mol, activation energy 49 kcal/mol  (addition)
  ClC1(c2ccncc2)CC=CC=N1   ΔE +18 kcal/mol, activation energy 52 kcal/mol  (addition)
  ClC1C=NC(c2ccncc2)=CC1   ΔE +15 kcal/mol, activation energy 59 kcal/mol  (addition)

---

Reactions of C#CCCC(=N)C(C)C=C
  C[C@H]1C(=N)CC=C=C[C@H]1C   ΔE -8 kcal/mol, activation energy 47 kcal/mol
  C#CCC.C=CC(C)C#N   ΔE +6 kcal/mol, activation energy 102 kcal/mol

---

Reactions of C=CC(CC)C(=C)Br
  C=C.C=C(Br)/C=C/C   ΔE +21 kcal/mol, activation energy 56 kcal/mol  (loss of ethylene)
  Br.C=C=C(C=C)CC   ΔE +26 kcal/mol, activation energy 65 kcal/mol  (loss of hydrogen bromide)
  Br.C#CC(C=C)CC   ΔE +32 kcal/mol, activation energy 65 kcal/mol  (loss of hydrogen bromide)
  C#C.CC/C=C(/C)Br   ΔE +36 kcal/mol, activation energy 68 kcal/mol  (loss of acetylene)
  C=C(Br)C1(CC)CC1   ΔE +3 kcal/mol, activation energy 71 kcal/mol
  C#CBr.C/C=C/CC   ΔE +45 kcal/mol, activation energy 78 kcal/mol
  C#CBr.C/C=C\CC   ΔE +46 kcal/mol, activation energy 78 kcal/mol
  C=C(Br)/C(=C\C)CC   ΔE -3 kcal/mol, activation energy 84 kcal/mol  ([1,3] hydrogen shift)